Computed reactions, easiest found (electronic energies, gas phase; reactants and products apart; closed-shell steps only)

Start: C=C(N)[C@H]1CC[Si@](C)(N)[C@H]1O

| product | barrier (eV) | reaction energy (eV) | kind |
|---|---|---|---|
| CC(=N)[C@H]1CC[Si@](C)(N)[C@H]1O | 2.78 ± 0.03 | -0.22 ± 0.03 | [1,3] hydrogen shift |
| [CH-]=C([NH3+])[C@H]1CC[Si@](C)(N)[C@H]1O | 3.27 ± 0.03 | 3.03 ± 0.03 | [1,3] hydrogen shift |
| C[Si@]1(N)CC[C@@H]2[C@@H](N)CO[C@@H]21 | 3.77 ± 0.03 | -0.09 ± 0.03 |  |
| C=C(N)CCC[Si](C)(N)C=O | 3.95 ± 0.03 | 0.57 ± 0.03 |  |
| C=C(N)C(=C)C(O)[Si](C)(C)N | 4.14 ± 0.09 | 0.47 ± 0.03 |  |

Start: CCO/C(CC(C)C)=N\C

| product | barrier (eV) | reaction energy (eV) | kind |
|---|---|---|---|
| C=C.CNC(=O)CC(C)C | 2.29 ± 0.03 | -0.03 ± 0.03 | loss of ethylene |
| C=C(NC)OCC.C=CC | 2.52 ± 0.03 | 1.31 ± 0.03 | loss of propene |
| CCO/C(=C/C(C)C)NC | 2.87 ± 0.03 | 0.44 ± 0.03 | [1,3] hydrogen shift |
| CCO.CN=C=CC(C)C | 3.07 ± 0.03 | 1.39 ± 0.03 | loss of ethanol |

Start: CSSC(Cl)SC

| product | barrier (eV) | reaction energy (eV) | kind |
|---|---|---|---|
| CSSC.S=CCl | 2.51 ± 0.09 | 0.86 ± 0.02 |  |
| CS.CSC(=S)Cl | 2.90 ± 0.02 | 0.68 ± 0.02 | loss of methanethiol |
| C=S.CSC(S)Cl | 3.14 ± 0.02 | 1.45 ± 0.02 |  |
| [CH2-][SH+]SC(Cl)SC | 3.41 ± 0.02 | 2.08 ± 0.02 | [1,2] hydrogen shift |
| CCl.CSC=S=S | 3.48 ± 0.03 | 1.17 ± 0.02 | loss of chloromethane |

Start: C#C[SiH3].C=C1[C]N=CC1

| product | barrier (eV) | reaction energy (eV) | kind |
|---|---|---|---|
| C#C[SiH2]C1N=CCC1=C | -0.02 ± 0.09 | -4.01 ± 0.09 | addition |

Start: CNC(C)N(C#N)C#N

| product | barrier (eV) | reaction energy (eV) | kind |
|---|---|---|---|
| CC1NCC(=N)N1C#N | 3.80 ± 0.03 | -0.81 ± 0.03 |  |

Start: O=N/C(COC[SiH3])=N\N=S

| product | barrier (eV) | reaction energy (eV) | kind |
|---|---|---|---|
| [O-][n+]1snnc1COC[SiH3] | 0.29 ± 0.09 | -1.79 ± 0.09 | ring closure (ring of 5) |
| S=N/N=C1/COC[SiH2]ON1 | 1.35 ± 0.09 | -2.50 ± 0.09 |  |